Computed activation energies (gas phase, no zero-point energy; relative to separate molecules; ±0.7 kcal/mol)

From C=C/C(C(=C)C)=C(/C)N

| product | barrier (kcal/mol) |
|---|---|
| C=C(C)/C(=C/C)C(C)=N | 30.0 |
| C=CC(C(=C)N)=C(C)C | 39.9 |
| C=CC1=C(C)CCC1=N.[H][H] | 90.9 |

---

From CC1=CC(N=O)=[PH]=N1

| product | barrier (kcal/mol) |
|---|---|
| CC1=CC(N=O)P=N1 | 21.4 |
| Cc1cc(N=O)p[nH]1 | 27.5 |
| CC1=C/C(=N/O)P=N1 | 30.7 |

---

From CO/N=C(/O)P.CP1CSC1=O

| product | barrier (kcal/mol) |
|---|---|
| CON(C(O)=P)C1(O)SCP1C | 34.2 |
| CO/N=C(\P)OC1(O)SCP1C | 38.5 |
| CO/N=C(/O)PC(=O)P(C)CS | 44.9 |
| CO/N=C(/O)PSCP(C)C=O | 53.3 |